Calculated reaction path (gas phase, electronic energies; machine-learned potential, ±0.6 kcal/mol)

C=C=CC(C)O/N=C/S → C=C=CC(C)ONC=S ([1,3] hydrogen shift)

Start (Å)
C -0.5 0.7 3.0
C -0.5 0.9 1.8
C -0.4 1.2 0.5
C -0.8 0.1 -0.5
C -1.9 0.6 -1.5
O 0.3 -0.2 -1.4
N 1.2 -1.0 -0.6
C 2.3 -1.2 -1.2
S 3.6 -2.1 -0.6
H -1.4 0.9 3.6
H 0.3 0.3 3.6
H -0.1 2.1 0.1
H -1.2 -0.8 -0.0
H -1.5 1.5 -2.0
H -2.1 -0.1 -2.2
H -2.8 0.9 -1.0
H 2.5 -0.7 -2.2
H 2.9 -2.5 0.5

Saddle point (Å), 32.8 kcal/mol above the start
C -0.3 0.5 3.1
C -0.3 0.8 1.8
C -0.3 1.0 0.5
C -0.8 0.0 -0.5
C -2.0 0.5 -1.3
O 0.2 -0.3 -1.5
N 1.3 -0.9 -0.9
C 2.4 -0.9 -1.5
S 3.5 -1.9 -0.5
H -1.2 0.8 3.7
H 0.5 0.1 3.6
H 0.1 2.0 0.1
H -1.1 -0.9 0.0
H -1.7 1.5 -1.8
H -2.3 -0.2 -2.0
H -2.8 0.7 -0.6
H 2.6 -0.5 -2.4
H 1.8 -1.7 0.0

Product (Å), -1.6 kcal/mol from the start
C 0.8 0.6 2.6
C 0.2 0.9 1.4
C -0.3 1.1 0.2
C -1.0 0.0 -0.5
C -2.1 0.6 -1.4
O -0.1 -0.7 -1.4
N 0.8 -1.4 -0.7
C 2.1 -0.9 -0.5
S 3.2 -1.6 0.5
H 0.3 0.8 3.5
H 1.8 0.1 2.6
H -0.1 2.0 -0.3
H -1.4 -0.7 0.2
H -1.7 1.3 -2.1
H -2.6 -0.2 -2.0
H -2.8 1.1 -0.8
H 2.2 0.1 -1.0
H 0.5 -2.2 -0.3

Changing bonds at start, saddle and product (Å; atoms numbered as listed): S9–H18 1.34, 1.73, 2.82; N7–H18 2.53, 1.32, 1.01


FC1=CN2ON12 → FC12C=NN1O2 ([1,3] shift of a group)

Start (Å)
F -1.7 0.9 -0.9
C -0.5 0.5 -0.4
C 0.1 0.3 0.8
N 1.2 -0.4 0.0
O 0.6 -1.5 -0.6
N 0.5 -0.1 -1.2
H -0.0 0.4 1.8

Saddle point (Å), 10.6 kcal/mol above the start
F -1.7 0.6 -0.8
C -0.5 0.4 -0.4
C 0.2 0.4 0.8
N 1.3 -0.2 0.2
O 0.3 -1.5 -1.0
N 0.6 -0.2 -1.2
H 0.1 0.6 1.8

Product (Å), -38.6 kcal/mol from the start
F -1.6 0.7 -0.9
C -0.5 0.0 -0.5
C 0.3 0.3 0.8
N 1.4 -0.0 0.2
O -0.3 -1.2 -0.9
N 0.7 -0.2 -1.2
H 0.1 0.5 1.8

Changing bonds at start, saddle and product (Å; atoms numbered as listed): N4–O5 1.46, 2.03, 2.39; C2–O5 2.26, 2.16, 1.36